Isomers by computed energy, kcal/mol (gas phase, electronic energies; best shapes found; from a machine-learned potential, ±0.9 kcal/mol)

CC#CCOC(=O)OCC(F)(F)F < C=C=C(C)OC(=O)OCC(F)(F)F < C=C=C1COC(OCC(F)(F)F)O1 < CC1=C=COC(OCC(F)(F)F)O1 < CC1=C=COC1(O)OCC(F)(F)F
0, 2, 24, 45, 54

PCC1N=NO1 < O=N/N=C/CP < O=N/N=C\CP < PCC1=[NH+][N-]O1
0, 1, 3, 26